Isomers by computed energy, kcal/mol (gas phase, no zero-point energy; best shapes found; from a machine-learned potential)

isomer,energy
C/C(O)=C\C(=O)F,0.0
OC1(F)C=CCO1,12.3 ± 0.5
O=C(F)[C@H]1C[C@H]1O,16.3 ± 0.5
OC1C=C(F)OC1,26.2 ± 0.5
CO/C(F)=C\C=O,32.1 ± 0.5
C=C(F)OCC=O,38.0 ± 0.5

isomer,energy
CCCC(C)OC(=N)CC,0.0
CCCC(C)O/C(C)=N\C,11.2 ± 0.7
C=C(NC)OC(C)CCC,18.8 ± 0.7

isomer,energy
C[N+](=O)/C=C/[O-],0.0
CO/N=C\C=O,2.3 ± 0.4
CN(O)C=C=O,13.2 ± 0.4
C=[N+](O)/C=C/[O-],25.2 ± 0.4
[CH]N(C)OC=O,30.7 ± 0.4
C[N+]([O-])=C=CO,36.0 ± 0.4

isomer,energy
CSC12SCN1NCN2O,0.0
CSN1CNN2CSC21O,3.0 ± 0.7
C=[N+]1NCN(O)C1([S-])SC,17.9 ± 0.7
CSC12SCN1NC[NH+]2[O-],21.4 ± 0.7

isomer,energy
BO/C(C#CC)=C(/C)O,0.0
BOC(=C=CC)C(=C)O,7.5 ± 0.6
BOC(=C=C=C)C(C)O,20.0 ± 0.6
BO[C@]1(C#CC)C[C@H]1O,21.7 ± 0.6
CC1=C=C(C(C)O)OB1,29.6 ± 2.1

isomer,energy
C[C@H]1[C@H](C)O[SiH2][C@H]1C,0.0
C[SiH2][C@@H](C)[C@@H](C)C=O,29.1 ± 0.6
CC(=O)[C@H](C)[C@H](C)[SiH3],32.2 ± 0.6
C/C(O)=C(\C)C(C)[SiH3],42.4 ± 0.6
C=C(O)[C@H](C)[C@H](C)[SiH3],43.3 ± 0.6